Easiest computed reactions found for N=CCl, by partner (gas phase, electronic energies; relative to separate molecules; products apart, ions in contact)

| partner | products | barrier (kcal/mol) | reaction energy (kcal/mol) |
|---|---|---|---|
| hydrazine | C#N.N[NH3+].[Cl-] | 6.5 ± 0.3 | -14.2 ± 0.3 |
| hydrogen bromide | NC(Cl)Br | 11.1 ± 0.3 | -12.5 ± 0.3 |
| 1-methoxybutadiene | CO[C@@H]1C=CC[C@@H](Cl)N1 | 24.4 ± 0.6 | -34.3 ± 0.6 |
| 2-methoxybutadiene | COC1=CCNC(Cl)C1 | 25.5 ± 0.6 | -30.8 ± 0.6 |
| furan | Cl[C@@H]1N[C@@H]2C=C[C@H]1O2 | 26.6 ± 0.6 | -0.5 ± 0.6 |
| ethanol | CCOC=N.Cl | 29.0 ± 0.4 | -9.8 ± 0.4 |
| hydrogen sulfide | NC(S)Cl | 32.9 ± 0.3 | -15.0 ± 0.3 |
| methyl vinyl ether | COC(Cl)CC=N | 36.7 ± 0.5 | -22.0 ± 0.5 |
| phosphine | NC(P)Cl | 44.9 ± 2.0 | -18.9 ± 0.3 |
| silane | C=N.[SiH3]Cl | 47.6 ± 0.3 | -29.1 ± 0.3 |